Calculated reactions, lowest barriers found (gas phase, electronic energies; reactants and products apart; closed-shell steps only)

# FC1=NO[C@@H]2C[C@H]12
→ FC1=CC=CON1: ΔE 0.04 ± 0.02 eV; barrier 2.12 ± 0.03 eV
→ C=C/C=C(/F)N=O: ΔE 0.53 ± 0.09 eV; barrier 2.44 ± 0.09 eV
→ O/N=C(/F)C1C=C1: ΔE 1.31 ± 0.02 eV; barrier 3.60 ± 0.02 eV
→ O=NC(F)=C1CC1: ΔE 1.41 ± 0.02 eV; barrier 4.42 ± 0.02 eV


# B1C[C@@H]2NC[C@H]12.FOCS
→ FB[C@H]1CN[C@H]1COCS: ΔE -6.16 ± 0.03 eV; barrier 0.36 ± 0.03 eV


# CCC[C@@H]1C[C@H]1ON
→ CCCC1=CC1.NO: ΔE 1.67 ± 0.02 eV; barrier 3.70 ± 0.02 eV


# C#CC(C)(C)C(C)NC
→ C/C=N/C.C=C=C(C)C: ΔE 0.57 ± 0.03 eV; barrier 2.03 ± 0.03 eV
→ C=C1CNC(C)C1(C)C: ΔE -1.38 ± 0.03 eV; barrier 3.38 ± 0.03 eV
→ C.C#CC(C)(C)/C=N\C: ΔE 0.82 ± 0.03 eV; barrier 3.82 ± 0.09 eV
→ C#CC(C)C.C/C=N\C: ΔE 0.82 ± 0.03 eV; barrier 4.24 ± 0.03 eV
→ C#CC(C)C.C/C=N/C: ΔE 0.67 ± 0.03 eV; barrier 4.27 ± 0.03 eV


# CC(CF)C/C(=N/N)N(C)C
→ C=C(C)C/C(=N/N)N(C)C.F: ΔE 0.56 ± 0.03 eV; barrier 2.99 ± 0.03 eV
→ CC(/C=C(\[N-]N)[NH+](C)C)CF: ΔE 1.93 ± 0.03 eV; barrier 3.20 ± 0.03 eV
→ C=NC.CC(CF)C/C=N/N: ΔE 1.02 ± 0.03 eV; barrier 4.78 ± 0.04 eV


# CC1=CN=C=CO1
→ C#C/N=C\C(C)=O: ΔE -0.82 ± 0.02 eV; barrier 0.89 ± 0.02 eV
→ C#CC.N#CC=O: ΔE -0.48 ± 0.02 eV; barrier 1.63 ± 0.02 eV
→ C[C@@]12OC=C3[C@H]1N32: ΔE 1.96 ± 0.02 eV; barrier 2.62 ± 0.02 eV
→ C=C1C=N[C]CO1: ΔE 0.61 ± 0.02 eV; barrier 3.26 ± 0.02 eV
→ CC1C=NC#CO1: ΔE 1.85 ± 0.02 eV; barrier 3.59 ± 0.02 eV


# NC(=O)O[SiH2]/C(S)=C/O
→ N=C(O)O[SiH2]/C(S)=C/O: ΔE 0.90 ± 0.03 eV; barrier 2.28 ± 0.03 eV


# C/N=C(/C)C#N.ON1CNC1
→ C/N=C(/C)C(=N)ON1CNC1: ΔE -0.31 ± 0.03 eV; barrier 2.23 ± 0.03 eV